Calculated reaction energies (gas phase, electronic energies; reactants and products apart; machine-learned potential, ±0.7 kcal/mol)

From C/N=C/OP.CBC(C)Cl

| product | reaction energy (kcal/mol) |
|---|---|
| CB(C/N=C/OP)C(C)Cl.[H][H] | 3.3 |

* * *

From C=CCC(O)S.NCCNCN

| product | reaction energy (kcal/mol) |
|---|---|
| C[C@@H](C[C@@H](O)S)NCCNCN | -18.3 |
| NCCNCNCCCC(O)S | -17.2 |
| NCCNC[C@@H](CN)C[C@H](O)S | -18.9 |

* * *

From C=COC(C)(NC)N(C)N

| product | reaction energy (kcal/mol) |
|---|---|
| C/N=C(\C)N(C)N.CC=O | -0.6 |
| C=COC(C)(N=C)NC.N | -7.8 |

* * *

From C/C=C(\N)C(S)(Cl)Cl

| product | reaction energy (kcal/mol) |
|---|---|
| CCC1(N)SC1(Cl)Cl | -4.3 |
| C/C=C(\N)[C-](Cl)[SH+]Cl | 22.1 |
| C/C=C(\N)C(=S)Cl.Cl | 0.6 |
| C[C@H]1[C@](N)(Cl)[C@]1(S)Cl | 5.7 |